Computed activation energies (electronic energies, gas phase; relative to the pair in contact; closed-shell steps only; machine-learned potential, ±0.6 kcal/mol)

{"reactant": "C=C/C=C/F.[Br-]", "reactions_kcal_mol": [{"product": "C=C/C=C\\Br.[F-]", "barrier": 48, "type": "substitution at carbon"}]}

---

{"reactant": "C=CC/C=C\\C.[Cl-]", "reactions_kcal_mol": [{"product": "C/C=C\\Cl.C=C[CH2-]", "barrier": 75, "type": "substitution at carbon"}, {"product": "C=CCl.[CH2-]/C=C\\C", "barrier": 77, "type": "substitution at carbon"}]}

---

{"reactant": "C=C/C=C/OC(F)(F)F.CC#[O+]", "reactions_kcal_mol": [{"product": "C/C=C/C=[O+]\\C(F)(F)F.C=C=O", "barrier": 18, "type": "hydrogen transfer between molecules"}, {"product": "C=C=CC(OC(F)(F)F)/[O+]=C/C", "barrier": 30, "type": "addition"}, {"product": "C/C=[O+]/CC=C=COC(F)(F)F", "barrier": 43, "type": "addition"}]}

---

{"reactant": "C=C(C)C(F)(F)F.C=[NH2+]", "reactions_kcal_mol": [{"product": "C=C(CC[NH3+])C(F)(F)F", "barrier": 22, "type": "addition"}, {"product": "C=C(C[NH2+]C)C(F)(F)F", "barrier": 34, "type": "addition"}, {"product": "FC(F)(F)C1CC[NH2+]C1", "barrier": 37}, {"product": "C=[NH+]C(C)(C)C(F)(F)F", "barrier": 43, "type": "addition"}, {"product": "C=[NH+]CC(C)C(F)(F)F", "barrier": 53, "type": "addition"}]}

---

{"reactant": "C/C=C/OC.[Br-]", "reactions_kcal_mol": [{"product": "C/C=C/[O-].CBr", "barrier": 36, "type": "substitution at carbon"}]}

---

{"reactant": "C=C/C=C/C#CC.C=[NH2+]", "reactions_kcal_mol": [{"product": "C=C=C(/C=C/C=C)C[NH3+]", "barrier": 14, "type": "addition"}, {"product": "C=CC=C=C=C(C)[NH2+]C", "barrier": 33, "type": "addition"}]}

---

{"reactant": "C=C/C=C\\S(C)(=O)=O.[Br-]", "reactions_kcal_mol": [{"product": "C=C/C=C\\S(=O)[O-].CBr", "barrier": 43, "type": "substitution at carbon"}, {"product": "C=C/C=C/Br.CS(=O)[O-]", "barrier": 54, "type": "substitution at carbon"}]}

---

{"reactant": "C=C(C)C#CC.[Br-]", "reactions_kcal_mol": [{"product": "C=C(C)Br.[C-]#CC", "barrier": 95, "type": "substitution at carbon"}, {"product": "CBr.[C-]#CC(=C)C", "barrier": 103, "type": "substitution at carbon"}]}

---

{"reactant": "C=C(C)CCl.[OH-]", "reactions_kcal_mol": [{"product": "C=C(C)[CH-]Cl.O", "barrier": 3, "type": "hydrogen transfer between molecules"}, {"product": "O.[CH2-]/C(C)=C/Cl", "barrier": 7, "type": "hydrogen transfer between molecules"}, {"product": "C=C([CH2-])CCl.O", "barrier": 8, "type": "hydrogen transfer between molecules"}, {"product": "O.[CH-]=C(C)CCl", "barrier": 11, "type": "hydrogen transfer between molecules"}, {"product": "[CH2-]C(C)(O)CCl", "barrier": 13, "type": "addition"}, {"product": "C=C(C)CO.[Cl-]", "barrier": 15}]}

---

{"reactant": "C=C(C)S(C)=O.C[S-]", "reactions_kcal_mol": [{"product": "C=C(C)SC.CS[O-]", "barrier": 12, "type": "substitution at carbon"}, {"product": "C#CC.CS.CS[O-]", "barrier": 36, "type": "loss of methanethiol"}]}

---

{"reactant": "C/C=C/Cc1ccccc1.CC#[O+]", "reactions_kcal_mol": [{"product": "C/C=C/CC1=C[C@@H]2C=C[C@H]1C(C)=[O+]2", "barrier": 13, "type": "[4+2] cycloaddition"}, {"product": "C=C=O.CCC1CC12C=C[CH+]C=C2", "barrier": 26}]}

---

{"reactant": "C=C/C=C/SC.[NH4+]", "reactions_kcal_mol": [{"product": "C=CC/C=[S+]/C.N", "barrier": 18, "type": "hydrogen transfer between molecules"}]}